Calculated reaction energies (gas phase, electronic energies; products apart; closed-shell steps only; from a machine-learned potential)

CP(C)[C@@H]1N[C@H]1CCl
* CP(C)[CH-]/[NH+]=C/CCl, ΔE +71 ± 2 kJ/mol
* CP(C)C(N)/C=C/Cl, ΔE -29 ± 2 kJ/mol
* C=C1NC1P(C)C.Cl, ΔE +115 ± 2 kJ/mol
* CCl.CP(C)C1C=N1, ΔE +147 ± 2 kJ/mol

---

C=C1CCCC(C)=C1O
* C[C@@]12CCC[C@]1(C)C2=O, ΔE +71 ± 2 kJ/mol
* CC1=CCCC(C)=C1O, ΔE +4 ± 2 kJ/mol

---

C[C@]1(/C(O)=C/F)[C@H](N)[C@@]1(C)N
* C[C@@H](/C(O)=C/F)[C@](C)(N)C=N, ΔE -57 ± 3 kJ/mol

---

CO[C@@]1(N)CO[C@@H]1C
* CC1OCC1=N.CO, ΔE +75 ± 2 kJ/mol
* C=CC(N)(CO)OC, ΔE -26 ± 2 kJ/mol
* C=C(N)OC.CC=O, ΔE +3 ± 2 kJ/mol
* COC(=N)C(C)OC, ΔE -61 ± 2 kJ/mol
* C/C=C(\N)OC.C=O, ΔE +39 ± 2 kJ/mol

---

C=C([SiH2]C)C(=O)[SiH2]C
* C[SiH2]C1=C([SiH2]C)OC1, ΔE +82 ± 2 kJ/mol
* C[SiH2]/C(C)=C1\O[SiH]1C, ΔE -15 ± 2 kJ/mol
* C=C([SiH2]C)[C@@H]1O[Si@@H]1C, ΔE -16 ± 2 kJ/mol
* C=C([SiH2]C)[SiH2]C.[C-]#[O+], ΔE -2 ± 2 kJ/mol
* C=C([SiH2]C)/C(O)=[SiH]/C, ΔE +117 ± 2 kJ/mol

---

O=C(O)[C@@H]1N[C@@H]1c1ccco1
* [O-]/C(O)=C/[NH+]=C/c1ccco1, ΔE +12 ± 3 kJ/mol
* [O-]/C(O)=C\[NH+]=C/c1ccco1, ΔE +1 ± 3 kJ/mol
* N=C(Cc1ccco1)C(=O)O, ΔE -59 ± 3 kJ/mol
* O=C(O)C/N=C/c1ccco1, ΔE -48 ± 3 kJ/mol
* C=C=CC(=O)[C@H]1N[C@H]1C(=O)O, ΔE +112 ± 3 kJ/mol

---

O=C(O)C[C@@H]1N[C@H]1B(O)O
* NC(/C=C/C(=O)O)B(O)O, ΔE -32 ± 3 kJ/mol
* N=CC(CC(=O)O)B(O)O, ΔE -50 ± 3 kJ/mol
* C=C(O)O.OB(O)C1C=N1, ΔE +252 ± 3 kJ/mol
* N=C(CB(O)O)CC(=O)O, ΔE -87 ± 3 kJ/mol
* O=C(O)C/C=N/CB(O)O, ΔE -38 ± 3 kJ/mol
* C[C@@H]1N[C@H]1B(O)O.O=C=O, ΔE -29 ± 3 kJ/mol
* C=CC(NC(=O)O)B(O)O, ΔE -65 ± 3 kJ/mol

---

C=C=NC(N)(CCl)OCO
* CC#N.N=C(CCl)OCO, ΔE -68 ± 3 kJ/mol
* C=C=NC(N)(O)CCl.C=O, ΔE +63 ± 3 kJ/mol
* C=C=NC(=N)CCl.OCO, ΔE +63 ± 3 kJ/mol

---

CC#C[C@@H]1N[C@@H]1c1ccc(C#N)cc1
* CC#C[CH-]/[NH+]=C/c1ccc(C#N)cc1, ΔE +29 ± 4 kJ/mol
* C/C=C1\[C@H]2[C@@H](c3ccc(C#N)cc3)N12, ΔE +58 ± 4 kJ/mol

---

CC(/C=C/C(C)C)=[O+]\[B-](F)(F)F
* CC1=CC(C(C)C)[O+]1[B-](F)(F)F, ΔE +98 ± 4 kJ/mol
* CC(=C=CC(C)C)[OH+][B-](F)(F)F, ΔE +130 ± 4 kJ/mol

---

C[C@@H](C=O)C[C@H](C)NCN
* C=N[C@@H](C)C[C@@H](C)C=O.N, ΔE +52 ± 3 kJ/mol
* C=CCC(C)C=O.NCN, ΔE +80 ± 3 kJ/mol
* C=CCC(C)NCN.C=O, ΔE +137 ± 3 kJ/mol
* CCC(=O)CC(C)NCN, ΔE -28 ± 3 kJ/mol
* C.CC(C=O)C/C=N/CN, ΔE +48 ± 3 kJ/mol
* CC(C)NCN.CC=C=O, ΔE +94 ± 3 kJ/mol
* C/C=N\CN.CC(C)C=O, ΔE +73 ± 3 kJ/mol

---

CC(=C=O)CC(O)=C=NO
* CC(=C=O)CC(=O)C#N.O, ΔE -221 ± 3 kJ/mol
* CC(=C=O)CC(O)(O)C#N, ΔE -265 ± 3 kJ/mol